[1,3] hydrogen shift: 15 computed examples (gas phase, no zero-point energy; closed-shell steps only; machine-learned potential, ±0.6 kcal/mol)

(barrier, reaction energy; kcal/mol)
CC(CN)/N=C(\N)O → CC(CN)NC(N)=O: 35.1, -11.9
CCNSC(S)(Cl)Br → CCN[SH+]C([S-])(Cl)Br: 37.2, +27.5
CCC([SiH3])=C=S → CCC(=[SiH2])C=S: 40.7, +15.2
C/N=C(/S)C(S)=C=NO → C/N=C(/S)C(=S)/C=N/O: 45.1, -18.8
CC1CCC(N)=NO1 → CC1CCC(=N)NO1: 49.6, +5.9
NC(=O)N=C=NC1=CCC1 → N=C(O)N=C=NC1=CCC1: 51.3, +15.3
CC1(C)OCCCC1=S → CC1(C)OCCC=C1S: 57.9, +1.3
C=C(C)C(C)(C=O)C(=C)O → C=C(C)C(C)(C=O)C(C)=O: 59.7, -11.6
C=C1NC(=O)/C1=C\N → C=C1NC(=O)C1C=N: 61.8, +3.4
CN=C=C(C)O → C=C(O)/C=N/C: 63.2, -22.3
NPc1cccnc1Cl → N/P=C1\C=CC=NC1Cl: 64.6, +23.4
NN1C[C@@H]2C[C@@H]2C1=O → [NH3+]N1[CH-][C@@H]2C[C@@H]2C1=O: 73.6, +72.2
CCCC(=O)CCC(C)=O → CC/C=C(\O)CCC(C)=O: 74.5, +12.6
CC1SNCC1=O → CC1SNC=C1O: 75.5, +13.1
CC[C@@H](N)[C@H](N)CC → CC[C-](N)C([NH3+])CC: 77.9, +68.1